Computed activation energies (gas phase, no zero-point energy; relative to separate molecules; from a machine-learned potential, ±0.8 kcal/mol)

reaction, barrier (kcal/mol)
COC(C)(N)O.NC1=NCNO1 >> COC(C)(N)O.N=C1NCNO1  9.5